Computed barriers for different R in [R]CN=C=O with ethanol (addition) (gas phase, no zero-point energy; relative to separate molecules; lowest routes found)

R = trifluoromethoxy: CCO.O=C=NCOC(F)(F)F → CCOC(=O)NCOC(F)(F)F

barrier, kJ/mol
CCO.O=C=NCOC(F)(F)F → CCOC(=O)NCOC(F)(F)F: 113 ± 4
CCO.O=C=NCBr → CCOC(=O)NCBr: 114 ± 2
CC(=O)OCN=C=O.CCO → CCOC(=O)NCOC(C)=O: 122 ± 3
CCO.CN=C=O → CCOC(=O)NC: 123 ± 2
CCO.CP(C)CN=C=O → CCOC(=O)NCP(C)C: 125 ± 3
CCO.COCN=C=O → CCOC(=O)NCOC: 126 ± 3
C=CCCN=C=O.CCO → C=CCCNC(=O)OCC: 126 ± 3
CCO.O=C=NCCF → CCOC(=O)NCCF: 126 ± 3
CCO.O=C=NCC1CCC1 → CCOC(=O)NCC1CCC1: 126 ± 3
C#CCN=C=O.CCO → C#CCNC(=O)OCC: 128 ± 3
CCO.NCCN=C=O → CCOC(=O)NCCN: 130 ± 3
CCO.COc1ccc(CN=C=O)cc1 → CCOC(=O)NCc1ccc(OC)cc1: 135 ± 4
CCO.O=C=NCCC(=O)O → CCOC(=O)NCCC(=O)O: 139 ± 3